Loss of propene, calculated (gas phase, no zero-point energy; products apart; closed-shell steps only; from a machine-learned potential, ±3 kJ/mol)

(barrier, reaction energy; kJ/mol)
C=C=C(CCC)C(N)F | C=CC.CC#CC(N)F | 239 | +107
C/C=C(/C)N(O)CCC | C=CC.CC/C(C)=N\O | 256 | +21
CC(C)[C@@]1(C)N=C[C@@H]1Br | C=CC.CC1=NCC1Br | 267 | +100
CC(C)ONC=C=N | C=CC.N=C=CNO | 268 | +92
C=CC(CO)SC(C)C | C=CC.C=CC(S)CO | 314 | +100
C/C=C/C(N)(O)CNC | C=CC.CNCC(=N)O | 409 | +54